Isomers, calculated energies in kcal/mol (gas phase, electronic energies; best shapes found; machine-learned potential, ±0.6 kcal/mol)

NC1CCCC=C1F < F[C@@]12CCCC[C@@H]1N2 < CCC/C=C(/F)C=N < N=CCCC/C=C/F < C=C[C@@H](F)[C@@H](N)C=C
0.0, 9.0, 15.8, 20.4, 24.7

---

CC[C@@H]1CC(=O)[C@@H](O)CN1 < CCC1C/C(=C/O)OCN1 < C=NC(CC)C/C(O)=C/O < CC/C=N\CO/C(C)=C\O < CC[C@@H]1C[C@H]([C]O)OCN1
0.0, 16.6, 26.4, 37.1, 60.0